Loss of water, calculated (gas phase, no zero-point energy; products apart, ions in contact; closed-shell steps only; from a machine-learned potential)

(barrier, reaction energy; kJ/mol)
COc1ccc(C/C=N/[OH2+])cc1>>C[O+]=C1C=CC2(C=C1)CC=N2.O  25 ± 4  -84 ± 4
[OH2+]/N=C(\S)CS>>O.SC12C[SH]1#[N+]2  26 ± 2  -73 ± 2
[OH2+]/N=C(/CC1CCC1)C(F)F>>FC(F)C#[N+]C1CCCC1.O  31 ± 3  -264 ± 3
C/C=N\[OH2+]>>CC#[NH+].O  37 ± 1  -219 ± 1
CS(=O)C/C(Cc1ccccc1)=N/[OH2+]>>C[S+]1CN=C(Cc2ccccc2)O1.O  59 ± 4  -253 ± 4
C/C(=N\[OH2+])c1ccc(C)cc1>>C[N+]#Cc1ccc(C)cc1.O  63 ± 9  -219 ± 3
C#C/C(CB(O)O)=N\[OH2+]>>C#CC1=N[OH+]B(O)C1.O  87 ± 3  1 ± 3
CSC(O)=C(O)O>>CSC(O)=C=O.O  225 ± 2  139 ± 2
C/C(O)=C(\N)O>>CC(O)=C=N.O  283 ± 2  124 ± 2
OCC[C@@](F)(CO)[C@@H](P)CO>>C=C(P)C(F)(CO)CCO.O  305 ± 3  53 ± 3